Calculated reactions (gas phase, no zero-point energy; machine-learned potential)

{"reactant": "N#Cc1ccc(C[C@@H](N=O)[C@@H]2CO2)cc1", "reactions_kcal_mol": [{"product": "N#Cc1ccc(C/C(=C/CO)N=O)cc1", "barrier": 53.0, "error": 1.1}, {"product": "CC(=O)C(Cc1ccc(C#N)cc1)N=O", "barrier": 61.5, "error": 2.3}, {"product": "N#Cc1ccc(CC(CC=O)N=O)cc1", "barrier": 63.0, "error": 2.3}]}